Loss of ammonia, calculated barrier and reaction energy (gas phase, no zero-point energy; products apart; closed-shell steps only; machine-learned potential, ±0.6 kcal/mol)

(barrier, reaction energy; kcal/mol)
NC(N)(P)C#CNCCO>>N.NC(=P)C#CNCCO  46.9  +2.4
C/C=C\C=C/C(N)O>>C/C=C\C=C/C=O.N  41.6  +6.7
C=C1CSO[C@H](N)[C@H]1CN>>C=C1CSOC(N)C1=C.N  71.0  +13.8
CC(C)/C(=C/N)OPCCN>>C=CPO/C(=C\N)C(C)C.N  62.4  +18.2
COCCC(C)(N)S>>COC/C=C(\C)S.N  71.6  +18.4
N#CC1=CCCC1N>>N.N#CC1=CCC=C1  50.2  +12.5